Easiest reactions found, calculated (gas phase, no zero-point energy; relative to the pair in contact; products in contact; closed-shell steps only; from a machine-learned potential)

{"reactant": "CC#[O+].FC(F)(F)C1C=CCC1", "reactions_kj_mol": [{"product": "CC(=[OH+])[C@@H]1C=CC[C@@H]1C(F)(F)F", "barrier": 43, "reaction_energy": -65, "error": 4, "type": "addition"}, {"product": "CC(=O)F.F[C+](F)C1C=CCC1", "barrier": 85, "reaction_energy": 73, "error": 4, "type": "halogen transfer"}, {"product": "[O+]#CC[C@@H]1CC[C@H](C(F)(F)F)C1", "barrier": 226, "reaction_energy": -63, "error": 4, "type": "addition"}, {"product": "CC(=[OH+])C1(C(F)(F)F)C=CCC1", "barrier": 236, "reaction_energy": -42, "error": 4, "type": "addition"}]}
{"reactant": "C1=CCCC1.CC#[O+]", "reactions_kj_mol": [{"product": "CC(=[OH+])C1C=CCC1", "barrier": 13, "reaction_energy": -88, "error": 1, "type": "addition"}, {"product": "CC1=[O+][C@@H]2CCC[C@H]12", "barrier": 27, "reaction_energy": -68, "error": 1, "type": "[2+2] cycloaddition"}]}
{"reactant": "C1=C[C@@H]([C@@H]2CO2)CC1.CC#[O+]", "reactions_kj_mol": [{"product": "[O+]#CC[C@H]1CCC[C@@H]1[C@@H]1CO1", "barrier": 219, "reaction_energy": -94, "error": 2, "type": "addition"}]}
{"reactant": "CC#[O+].O=C(O)CC1C=CCC1", "reactions_kj_mol": [{"product": "CC(=[OH+])[C@@H]1C=CC[C@H]1CC(=O)O", "barrier": 10, "reaction_energy": -117, "error": 2, "type": "addition"}, {"product": "O=C(O)C[C@@H]1CC[C@@H](C2=[O+]C2)C1", "barrier": 158, "reaction_energy": 60, "error": 2}, {"product": "O=C(O)C[C@@H]1CC[C@@H](CC#[O+])C1", "barrier": 221, "reaction_energy": -87, "error": 2, "type": "addition"}]}
{"reactant": "CC#[O+].FC(F)C1C=CCC1", "reactions_kj_mol": [{"product": "C/C=[O+]/C1C=C(C(F)F)CC1", "barrier": 90, "reaction_energy": -4, "error": 3, "type": "addition"}]}
{"reactant": "FC1C=CCC1.[NH4+]", "reactions_kj_mol": [{"product": "C1=CCC[CH+]1.F.N", "barrier": 47, "reaction_energy": 43, "error": 2, "type": "loss of ammonia"}, {"product": "[NH3+][C@@H]1CC[C@H](F)C1", "barrier": 174, "reaction_energy": -56, "error": 2, "type": "addition"}, {"product": "[NH3+][C@@H]1CCC[C@@H]1F", "barrier": 186, "reaction_energy": -29, "error": 2, "type": "addition"}]}
{"reactant": "CN(C)C1C=CCC1.[NH4+]", "reactions_kj_mol": [{"product": "C[N+]1(C)[C@@H]2CCC[C@@H]21.N", "barrier": 75, "reaction_energy": -59, "error": 3}]}
{"reactant": "C1=CC(C2CC2)CC1.[NH4+]", "reactions_kj_mol": [{"product": "[NH3+][C@@H]1CCC[C@H]1C1CC1", "barrier": 104, "reaction_energy": -88, "error": 3, "type": "addition"}, {"product": "[NH3+][C@@H]1CC[C@@H](C2CC2)C1", "barrier": 128, "reaction_energy": -75, "error": 3, "type": "addition"}]}
{"reactant": "O=[N+]([O-])C1C=CCC1.[N-]=[N+]=[N-]", "reactions_kj_mol": [{"product": "[O-]N([O-])[C@@H]1CC[C@H]2N=[N+]=N[C@@H]12", "barrier": 93, "reaction_energy": -16, "error": 4, "type": "[3+2] cycloaddition"}]}
{"reactant": "BrC1C=CCC1.[N-]=[N+]=[N-]", "reactions_kj_mol": [{"product": "[Br-].[N-]=[N+]=NC1C=CCC1", "barrier": 31, "reaction_energy": -66, "error": 3}, {"product": "C1=CCC=C1.[Br-].[N-]=[N+]=N", "barrier": 76, "reaction_energy": -57, "error": 3, "type": "loss of bromide"}]}
{"reactant": "C#CCC1C=CCC1.[Br-]", "reactions_kj_mol": [{"product": "BrC1C=CCC1.[CH-]=C=C", "barrier": 260, "reaction_energy": 243, "error": 3}, {"product": "BrCC1C=CCC1.[C-]#C", "barrier": 271, "reaction_energy": 234, "error": 3, "type": "substitution at carbon"}, {"product": "C#CCC(/C=C\\[CH2-])CBr", "barrier": 316, "reaction_energy": 242, "error": 3}]}
{"reactant": "CC(C)(C)C1C=CCC1.[Br-]", "reactions_kj_mol": [{"product": "C1=CCCC1.C=C(C)C.[Br-]", "barrier": 412, "reaction_energy": 83, "error": 3}]}